Computed reactions, easiest found (gas phase, electronic energies; relative to the pair in contact; products in contact; ±0.9 kcal/mol)

reaction, barrier, reaction energy (kcal/mol)
COC(=O)OCSC.[C-]#N>>COC([O-])(C#N)OCSC,10,6
COC(=O)OCSC.[C-]#N>>CC#N.CSCOC(=O)[O-],61,-35
COC(=O)OC[SiH3].[C-]#N>>COC([O-])(C#N)OC[SiH3],7,2
COC(=O)OC[SiH3].[C-]#N>>CC#N.O=C([O-])OC[SiH3],14,-38
COC(=O)OCOC(F)(F)F.[C-]#N>>COC([O-])(C#N)OCOC(F)(F)F,7,-1
COC(=O)OCOC(F)(F)F.[C-]#N>>CC#N.O=C([O-])OCOC(F)(F)F,15,-41
COC(=O)OCOC(F)(F)F.[C-]#N>>COC(=O)OCC#N.[O-]C(F)(F)F,19,-32
COC(=O)OCOC(F)(F)F.[C-]#N>>C#N.CO[C-]=O.O=COC(F)(F)F,69,25
COC(=O)OCOC(F)(F)F.[C-]#N>>CO[C]OCOC(F)(F)F.[N-]=C=O,73,29